Isomers by computed energy, kcal/mol (gas phase, electronic energies; best shapes found; machine-learned potential)

N=C(CO)N/C=C\C=S < OCC1=NCC(C=S)N1 < C=CC1NC(CO)=NS1 < N=C1COC2CSN1C2 < N=C(CO)N1CC=CS1 < N=C(CO)/N=C/CC=S < N/C(=C/O)N1CC=CS1 < N[C-](CO)[n+]1cccs1
0.0, 3.7 ± 0.6, 7.7 ± 0.6, 9.8 ± 0.6, 14.5 ± 0.6, 15.7 ± 0.7, 23.3 ± 0.6, 39.9 ± 0.6

---

O=CC1ONC1=S < O=CC1ON=C1S < O/C=C1/ONC1=S < O/C=C\ON=C=S < NOC(=C=S)C=O < O=CC1S/C1=[NH+]/[O-]
0.0, 0.2 ± 0.5, 0.9 ± 0.5, 2.6 ± 0.5, 6.7 ± 0.5, 10.7 ± 0.5

---

O=C1O[C@H]2C[C@@H]1C=C[C@H]2CF < O=C(O)[C@@H]1C=C[C@H](CF)C=C1 < O=C(O)C1=C[C@@H]2[C@H](C1)[C@@H]2CF < O=C(O)[C@H]1[C@H]2C=C(CF)C[C@H]21
0.0, 5.5 ± 0.8, 12.8 ± 0.8, 14.0 ± 0.8

---

CC1=CO[C@H](O)[C@H]1C < C[C@@H](C=O)[C@H](C)C=O < C/C(=C/O)C(C)C=O
0.0, 1.2 ± 0.3, 6.1 ± 0.3

---

CC(C)=C(F)C=O < CC1COC=C1F < C[C@H]1C[C@]1(F)C=O < C[C@H]1C[C@@]1(F)C=O < F[C@]12COC[C@H]1C2 < C[C@H]1C=[O+][CH-][C@@H]1F < CC1=C(F)[CH-][OH+]C1
0.0, 8.7 ± 0.5, 9.2 ± 0.5, 9.7 ± 0.5, 14.3 ± 0.5, 48.6 ± 0.5, 80.1 ± 0.5

---

CB1OCCC1S < CBOCCC=S < C[B-]12[OH+]CCC1S2 < C[BH-]1[OH+]CC=C1S < C[BH-]1[OH+]CCC1=S
0.0, 26.4 ± 0.5, 32.6 ± 0.5, 47.8 ± 0.5, 48.0 ± 0.5